Calculated reactions (gas phase, electronic energies; products apart; closed-shell steps only; ±0.9 kcal/mol)

reactant: C=[CH:1][CH:2](S(C)(=O)=O)[S:3]/C=[CH:4]/C(F)F
product: C=[C:1]=[CH:2]S(C)(=O)=O.FC(F)[CH2:4]C=[S:3]
bonds: broken C1-H5, C2-S3; formed C4-H5
barrier: 61.2 kcal/mol
reaction energy: +33.3 kcal/mol

reactant: C=C[CH:1](S/C=C/C(F)F)S(C)(=O)=[O:2]
product: C=C[C:1](S/C=C/C(F)F)=S(C)(=O)[OH:2]
bonds: broken C1-H3; formed O2-H3
barrier: 61.9 kcal/mol
reaction energy: +33.6 kcal/mol

reactant: C=C[CH:1](S/[CH:2]=[CH:3]/C(F)F)S(C)(=O)=[O:4]
product: C=C[C:1]1=S(C)(=O)[O:4][CH:3](C(F)F)[CH2:2]S1
bonds: broken C1-H5; formed C2-H5, C3-O4
barrier: 89.2 kcal/mol
reaction energy: +30.4 kcal/mol

---

reactant: F[CH:2](C=[CH2:1])[S:3]/C=[CH:4]/c1cccs1
product: F/[CH:2]=C\[CH2:1][CH:4](C=[S:3])c1cccs1
bonds: broken C2-S3; formed C1-C4
barrier: 26.7 kcal/mol
reaction energy: +1.4 kcal/mol

reactant: C=[CH:1][CH:2](F)[S:3]/C=[CH:4]/c1cccs1
product: C(=[S:3])[CH2:4]c1cccs1.C=[C:1]=[CH:2]F
bonds: broken C1-H5, C2-S3; formed C4-H5
barrier: 66.0 kcal/mol
reaction energy: +42.9 kcal/mol